Loss of carbon dioxide, calculated barrier and reaction energy (gas phase, electronic energies; products apart; closed-shell steps only; ±0.8 kcal/mol)

(barrier, reaction energy; kcal/mol)
- CC(B(O)O)C(=O)O → CCB(O)O.O=C=O: 78.5, -0.4
- NC(Cc1ccncc1)C(=O)O → NCCc1ccncc1.O=C=O: 76.2, -4.5
- CC(=O)CC(CCF)C(=O)O → CC(=O)CCCCF.O=C=O: 76.2, -3.5
- O=C(O)C(Cc1ccco1)c1ccncc1 → O=C=O.c1coc(CCc2ccncc2)c1: 79.2, -4.8
- N#CCC(CCl)C(=O)O → N#CCCCCl.O=C=O: 78.8, -7.9
- CC(=O)C(CCCl)C(=O)O → CC(=O)CCCCl.O=C=O: 73.2, -7.2